Lowest calculated barriers found (gas phase, electronic energies; relative to the pair in contact; products in contact; from a machine-learned potential)

Reactions of CS(=O)CN=C=O.[Cl-]

| product | barrier (kcal/mol) | reaction energy (kcal/mol) |
|---|---|---|
| [CH2-][S+](Cl)CNC(=O)[O-] | 46.1 ± 0.6 | 10.3 ± 0.6 |
| CS[O-].O=C=NCCl | 62.6 ± 2.1 | 36.0 ± 0.6 |
| CCl.[O-]C1=NCSO1 | 64.5 ± 0.6 | 20.7 ± 0.6 |